Calculated barriers (gas phase, no zero-point energy; relative to separate molecules; machine-learned potential, ±4 kJ/mol)

product, barrier (kJ/mol)

**C/C(=C\F)CS.Cc1c[nH][nH]o[nH]1**
C[C@H](CS)[C@H](F)[C@@]1(C)C=NNON1	176  (addition)
C/C(=C\F)CSC1(C)CNNON1	191  (addition)
C=C1NONN[C@H]1[C@H](F)[C@@H](C)CS	207  (addition)